Calculated reaction path (gas phase, electronic energies; machine-learned potential, ±3 kJ/mol)

O=C=C(CC1CO1)OC(F)(F)F → O=C1O[C@H]2C[C@]1(OC(F)(F)F)C2

Start (Å)
C 0.7 -0.6 -0.1
C 0.6 0.0 1.2
C 0.1 -1.6 -0.6
O -0.4 -2.6 -1.1
O 1.8 -0.1 -0.9
C 1.5 0.8 -1.8
F 2.6 1.2 -2.4
F 0.9 1.9 -1.3
F 0.6 0.3 -2.8
C -0.9 0.0 1.7
C -2.0 0.2 0.8
O -1.7 -1.1 1.2
H 1.2 -0.5 1.9
H 0.9 1.1 1.2
H -1.0 0.2 2.7
H -2.9 0.6 1.2
H -1.8 0.4 -0.3

Saddle point (Å), 152 kJ/mol above the start
C 0.6 -0.4 -0.1
C 0.4 0.5 1.1
C -0.3 -1.4 -0.3
O -0.5 -2.3 -1.1
O 1.8 -0.4 -0.8
C 1.9 0.5 -1.8
F 3.1 0.4 -2.3
F 1.7 1.7 -1.4
F 1.0 0.2 -2.8
C -1.0 -0.1 1.6
C -2.2 0.4 0.9
O -1.2 -1.3 0.9
H 1.2 0.3 1.8
H 0.3 1.5 0.9
H -1.0 -0.2 2.6
H -3.2 0.3 1.5
H -2.2 0.6 -0.1

Product (Å), -164 kJ/mol from the start
C 0.1 -0.4 -0.1
C 0.3 0.5 1.2
C 0.0 -1.8 0.5
O 0.5 -2.8 0.2
O 0.8 -0.4 -1.3
C 1.3 0.8 -1.7
F 1.9 0.6 -2.9
F 2.1 1.4 -0.9
F 0.3 1.7 -1.9
C -1.0 -0.1 1.5
C -1.4 0.0 0.0
O -0.7 -1.5 1.6
H 1.2 0.2 1.8
H 0.3 1.5 1.0
H -1.7 0.2 2.3
H -2.1 -0.7 -0.4
H -1.6 1.0 -0.3

Changing bonds at start, saddle and product (Å; atoms numbered as listed): C11-O12 1.44, 1.92, 2.34; C1-C11 2.99, 3.10, 1.55; C3-O12 2.60, 1.50, 1.36


O=CC(=O)C(=O)C(F)F → O=C=C(O)C(F)F.[C-]#[O+] (loss of carbon monoxide)

Start (Å)
O -0.9 -1.4 -0.0
C -0.6 -0.3 -0.2
C 0.9 0.1 -0.1
O 1.3 1.1 -0.7
C -1.6 0.9 -0.4
F -1.4 1.7 0.7
F -2.8 0.4 -0.4
C 1.9 -0.9 0.5
O 3.0 -0.7 0.5
H -1.4 1.4 -1.3
H 1.4 -1.7 1.1

Saddle point (Å), 182 kJ/mol above the start
O -0.6 -1.5 0.2
C -0.5 -0.4 -0.5
C 0.8 -0.1 -1.0
O 1.5 0.2 -1.9
C -1.3 0.8 -0.1
F -1.1 1.1 1.2
F -2.6 0.5 -0.3
C 1.6 -0.5 0.8
O 2.5 -0.1 1.3
H -1.1 1.7 -0.7
H 0.6 -1.3 0.9

Product (Å), 9 kJ/mol from the start
O -0.3 -1.5 -0.1
C -0.3 -0.3 -0.8
C 0.4 -0.2 -1.9
O 0.9 -0.1 -2.9
C -1.1 0.9 -0.2
F -0.7 1.2 1.0
F -2.4 0.5 -0.1
C 1.7 -0.5 2.1
O 2.3 0.1 2.8
H -1.0 1.7 -0.9
H 0.3 -1.4 0.7

Bond lengths, start to saddle to product (Å; atoms in order): C3-C8 1.54, 2.06, 4.21; C8-H11 1.10, 1.25, 2.22; O1-H11 2.61, 1.38, 0.96